Isomers, calculated energies in kcal/mol (gas phase, no zero-point energy; best shapes found)

C[C@H]1[C@@H](N)CS[C@]1(C)O < C=C(O)[C@@H](C)[C@@H](N)CS < C[C@H]1[C@H](CS)N[C@]1(C)O < C=C(O)[C@@H](C)[C@@H]([NH3+])[CH-]S
0.0, 17.9 ± 0.6, 18.4 ± 0.6, 74.4 ± 0.6

O=CC1=C(C=S)C(=O)C1 < O=C1COC=C=C1C=S < OC1=COC=C=C1C=S
0.0, 36.9 ± 0.6, 39.2 ± 0.6

C=CC(N)COC < COC[C@@H]1N[C@H]1C < COCC1[NH2+][C-]1C
0.0, 8.6 ± 0.5, 59.8 ± 0.5

C/C=C(\C=N)CC < C=C/C(=C\N)CC < C/C=C1\CCC1N < CCC1=CCC1N
0.0, 2.3 ± 0.5, 11.7 ± 0.5, 14.0 ± 0.5

CC[C@@]1(CC=O)P[C@]1(C)O < CC/C(=C\C=O)C(C)(O)P < CC(O)(P)C1(/C=C\O)CC1 < C=C(/C=C\OC)C(C)(O)P
0.0, 3.0 ± 0.7, 16.2 ± 0.7, 21.8 ± 0.7

CN(/P=N\N)C(C)(C)C < CN1PN(N)CC1(C)C < CN(P)C(C)(C)CN=N < CN1[P-]N([NH3+])CC1(C)C
0.0, 0.9 ± 0.6, 25.5 ± 0.6, 51.6 ± 0.7

C#C/C(Cl)=C(/N)CC < C=C=C(Cl)/C(N)=C/C < CCC(N)=C=C=CCl < C=C=C(Cl)C1(N)CC1 < C#C[C@]1(Cl)[C@H](C)[C@@H]1N
0.0, 4.1 ± 0.6, 10.9 ± 0.6, 14.9 ± 0.6, 18.7 ± 0.6

C[Si](C)(C)OC1=CCC1 < CCC(=C=O)[Si](C)(C)C < C[Si](C)(C)C1CCC1=O < C[Si](C)(C)CCC=C=O < C[Si](C)(C)C1=C(O)CC1
0.0, 3.6 ± 0.6, 7.9 ± 0.6, 14.6 ± 0.6, 21.3 ± 0.6

CCC1(C)CNC(=O)P1C < CCC1(PC)CNC(=O)C1 < CCC1(CN)CC(=O)P1C < C=PC(CC)(CN)CC=O
0.0, 3.9 ± 0.7, 27.9 ± 0.7, 43.6 ± 0.7

O=C1CCC1c1ccc(C(F)(F)F)cc1 < O=CC1(c2ccc(C(F)(F)F)cc2)CC1 < O=C[C@@H]1C[C@H]1c1ccc(C(F)(F)F)cc1 < OC1=C(c2ccc(C(F)(F)F)cc2)CC1
0.0, 5.1 ± 1.1, 5.5 ± 1.1, 8.6 ± 1.1